Calculated reactions, lowest barriers found (electronic energies, gas phase; reactants and products apart; closed-shell steps only)

{"reactant": "CC[C@](C)(O)[C@H](N)F", "reactions_ev": [{"product": "CCC(C)(O)C=N.F", "reaction_energy": 0.65, "barrier": 2.08, "error": 0.02, "type": "loss of hydrogen fluoride"}, {"product": "CC.CC(=O)C(N)F", "reaction_energy": 0.64, "barrier": 3.88, "error": 0.03, "type": "loss of ethane"}]}

* * *

{"reactant": "C=C(Cl)C(C)(Cl)CC=N", "reactions_ev": [{"product": "C=CNC/C(Cl)=C(\\C)Cl", "reaction_energy": 0.41, "barrier": 2.27, "error": 0.03, "type": "[3,3] sigmatropic shift"}, {"product": "C=C(Cl)C(=C)CC=N.Cl", "reaction_energy": 0.66, "barrier": 2.44, "error": 0.03, "type": "loss of hydrogen chloride"}, {"product": "CC1=C(Cl)CNC(Cl)C1", "reaction_energy": -0.81, "barrier": 2.84, "error": 0.03}, {"product": "C=C(Cl)C(=C)Cl.C=CN", "reaction_energy": 1.11, "barrier": 2.9, "error": 0.03}, {"product": "C#CC(C)(Cl)CC=N.Cl", "reaction_energy": 1.38, "barrier": 3.29, "error": 0.03, "type": "loss of hydrogen chloride"}, {"product": "C[C@]1(Cl)C[C@@]1(Cl)CC=N", "reaction_energy": 0.31, "barrier": 3.54, "error": 0.09}, {"product": "C[C@]1(Cl)CC=NC[C@H]1Cl", "reaction_energy": -0.81, "barrier": 4.14, "error": 0.03}, {"product": "C#N.C=C(Cl)C(C)(C)Cl", "reaction_energy": 0.3, "barrier": 4.66, "error": 0.09, "type": "loss of hydrogen cyanide"}]}

* * *

{"reactant": "COC(N)=S.ONCOP", "reactions_ev": [{"product": "COC(N)(S)N(O)COP", "reaction_energy": 0.11, "barrier": 1.64, "error": 0.03, "type": "addition"}, {"product": "COC(N)SPOCNO", "reaction_energy": -0.49, "barrier": 1.94, "error": 0.03, "type": "addition"}, {"product": "COC(N)(S)POCNO", "reaction_energy": 0.25, "barrier": 2.55, "error": 0.03, "type": "addition"}, {"product": "COC([S-])[NH2+]POCNO", "reaction_energy": 0.72, "barrier": 2.59, "error": 0.03, "type": "addition"}, {"product": "COPOCNO.NC=S", "reaction_energy": -0.5, "barrier": 2.68, "error": 0.03}]}

* * *

{"reactant": "CO[C@]1(O)[C@@H](C)[C@@]1(N)N=S", "reactions_ev": [{"product": "COC(=O)C(C)/C(N)=[NH+]/[S-]", "reaction_energy": -2.71, "barrier": 0.12, "error": 0.03}, {"product": "CO.C[C@@H]1C(=O)[C@]1(N)N=S", "reaction_energy": 1.04, "barrier": 2.12, "error": 0.09, "type": "loss of methanol"}]}

* * *

{"reactant": "O=C1OCN2OC2=NO1", "reactions_ev": [{"product": "O=C1OCN2C(=O)N2O1", "reaction_energy": -1.22, "barrier": 0.39, "error": 0.09, "type": "[1,3] shift of a group"}, {"product": "O=C1OC=[NH+]C([O-])=NO1", "reaction_energy": -2.36, "barrier": 0.89, "error": 0.03}]}

* * *

{"reactant": "CCN(OC)C(C)SC", "reactions_ev": [{"product": "C/C=N/C(C)SC.CO", "reaction_energy": -0.87, "barrier": 2.49, "error": 0.03, "type": "loss of methanol"}, {"product": "CC/N=C(\\C)SC.CO", "reaction_energy": -1.03, "barrier": 2.82, "error": 0.03, "type": "loss of methanol"}, {"product": "C/C=N\\C(C)SC.CO", "reaction_energy": -0.7, "barrier": 2.9, "error": 0.03, "type": "loss of methanol"}]}

* * *

{"reactant": "CB1CC1C=O.SC=C1COC1", "reactions_ev": [{"product": "CB1C[C@H]1[C@H](O)C1(C=S)COC1", "reaction_energy": -0.56, "barrier": 0.75, "error": 0.04, "type": "addition"}, {"product": "CB1C/C1=C/OC(S)C1COC1", "reaction_energy": -0.16, "barrier": 1.85, "error": 0.04, "type": "addition"}, {"product": "CB1C/C1=C/OC1(CS)COC1", "reaction_energy": -0.12, "barrier": 1.86, "error": 0.04, "type": "addition"}]}

* * *

{"reactant": "C[C@H](O)[C@@](O)(OCO)N(C)N", "reactions_ev": [{"product": "C=O.CC(O)C(O)(O)N(C)N", "reaction_energy": 0.71, "barrier": 2.4, "error": 0.03, "type": "loss of formaldehyde"}, {"product": "C=N[C@](O)(OCO)[C@H](C)O.N", "reaction_energy": -0.08, "barrier": 3.11, "error": 0.09, "type": "loss of ammonia"}, {"product": "C=CC(O)(OCO)N(C)N.O", "reaction_energy": 1.1, "barrier": 3.32, "error": 0.03, "type": "loss of water"}]}

* * *

{"reactant": "C=C=C=NSS.CC(O)(F)ON", "reactions_ev": [{"product": "C=C/C(=N/SS)OC(C)(F)ON", "reaction_energy": -1.63, "barrier": 1.34, "error": 0.04, "type": "addition"}]}

* * *

{"reactant": "S=C=CCCl.Sc1c[nH]oss1", "reactions_ev": [{"product": "[S-]/C(=C\\CCl)[NH+]1C=C(S)SSO1", "reaction_energy": 0.22, "barrier": 0.36, "error": 0.04, "type": "addition"}, {"product": "S=C(CCCl)C1NOSSC1=S", "reaction_energy": -0.99, "barrier": 0.98, "error": 0.04, "type": "addition"}]}

* * *

{"reactant": "CS/C(N)=N/N", "reactions_ev": [{"product": "CN(N)C(N)=S", "reaction_energy": -0.27, "barrier": 2.56, "error": 0.02, "type": "[1,3] shift of a group"}]}

* * *

{"reactant": "OC1(Br)COCN1", "reactions_ev": [{"product": "Br.O=C1COCN1", "reaction_energy": -0.1, "barrier": 0.34, "error": 0.02, "type": "loss of hydrogen bromide"}, {"product": "Br.OC1=COCN1", "reaction_energy": 1.09, "barrier": 1.3, "error": 0.02, "type": "loss of hydrogen bromide"}, {"product": "NCOCC(=O)Br", "reaction_energy": 0.0, "barrier": 1.63, "error": 0.02}, {"product": "C=NC(O)(Br)CO", "reaction_energy": 0.35, "barrier": 2.77, "error": 0.02}]}